Isomers by computed energy, kJ/mol (electronic energies, gas phase; best shapes found; ±3 kJ/mol)

CC[C@]1(C#N)CN[C@H]1C < C=CNCC(=C=N)CC < CC[C@@]12CN(C1=N)[C@H]2C
0, 95, 175

---

C[C@H]1C[C@H](C)[C@H](Cl)C(Cl)=N1 < C[C@H]1C[C@H](C)C(C(Cl)Cl)=N1 < C[C@H]1C[C@H](C)C(=C(Cl)Cl)N1 < C/C=N/C(=C(C)C)C(Cl)Cl < C/C=N\C(=C(C)C)C(Cl)Cl
0, 19, 30, 98, 102